Computed activation energies (gas phase, no zero-point energy; relative to separate molecules; ±0.03 eV)

From CCNCF.FOC1CC=N1

| product | barrier (eV) | kind |
|---|---|---|
| CCN(CF)[C@@H]1C[C@H](OF)N1 | 1.56 | addition |